Easiest reactions found, calculated (gas phase, electronic energies; reactants and products apart; closed-shell steps only)

{
 "reactant": "C=N[C@H](CC)[C@@H](Cl)OCCO",
 "reactions_kcal_mol": [
  {
   "product": "C/N=C/C(Cl)OCCO.C=C",
   "barrier": 62.2,
   "reaction_energy": 28.5,
   "error": 0.8,
   "type": "loss of ethylene"
  },
  {
   "product": "C=NC(CC)C(=O)Cl.CCO",
   "barrier": 91.5,
   "reaction_energy": 0.9,
   "error": 0.8,
   "type": "loss of ethanol"
  },
  {
   "product": "C=N[C@H](CC)[C@@H](Cl)OC.C=O",
   "barrier": 98.9,
   "reaction_energy": 23.2,
   "error": 0.8,
   "type": "loss of formaldehyde"
  }
 ]
}
{
 "reactant": "OC1(F)CCNC1",
 "reactions_kcal_mol": [
  {
   "product": "F.O=C1CCNC1",
   "barrier": 41.4,
   "reaction_energy": 8.1,
   "error": 0.5,
   "type": "loss of hydrogen fluoride"
  },
  {
   "product": "F.OC1=CNCC1",
   "barrier": 57.3,
   "reaction_energy": 20.5,
   "error": 0.5,
   "type": "loss of hydrogen fluoride"
  },
  {
   "product": "F.OC1=CCNC1",
   "barrier": 58.0,
   "reaction_energy": 20.5,
   "error": 0.5,
   "type": "loss of hydrogen fluoride"
  },
  {
   "product": "FC1=CCNC1.O",
   "barrier": 77.0,
   "reaction_energy": 24.7,
   "error": 0.5,
   "type": "loss of water"
  },
  {
   "product": "CNCCC(=O)F",
   "barrier": 80.2,
   "reaction_energy": -3.2,
   "error": 0.5
  },
  {
   "product": "FC1=CNCC1.O",
   "barrier": 80.3,
   "reaction_energy": 23.4,
   "error": 0.5,
   "type": "loss of water"
  },
  {
   "product": "CCNCC(=O)F",
   "barrier": 80.7,
   "reaction_energy": -2.2,
   "error": 0.5
  },
  {
   "product": "C=NCC(C)(O)F",
   "barrier": 84.8,
   "reaction_energy": 6.6,
   "error": 2.1
  }
 ]
}
{
 "reactant": "C=C(N)/C(=C/C)C1CN1C",
 "reactions_kcal_mol": [
  {
   "product": "C=NC/C=C(\\CC)C(=C)N",
   "barrier": 37.2,
   "reaction_energy": -12.6,
   "error": 0.7
  },
  {
   "product": "C=NC/C=C(/CC)C(=C)N",
   "barrier": 45.8,
   "reaction_energy": -13.2,
   "error": 0.7
  },
  {
   "product": "C=C(N)/C(=C/C)[CH-][N+](=C)C",
   "barrier": 45.8,
   "reaction_energy": 16.1,
   "error": 0.8,
   "type": "ring opening"
  },
  {
   "product": "C=C(N)/C(=C/C)C/C=N\\C",
   "barrier": 51.2,
   "reaction_energy": -14.4,
   "error": 0.7
  },
  {
   "product": "C/C=C(/C(C)=N)C1CN1C",
   "barrier": 62.5,
   "reaction_energy": -3.3,
   "error": 0.7,
   "type": "[1,3] hydrogen shift"
  },
  {
   "product": "C=NC[C@H]1/C(=C\\C)[C@]1(C)N",
   "barrier": 63.5,
   "reaction_energy": 7.9,
   "error": 0.9
  }
 ]
}
{
 "reactant": "CCC=C=C(O)C(C)(N)O",
 "reactions_kcal_mol": [
  {
   "product": "CCC=C=C(O)C(C)=O.N",
   "barrier": 41.4,
   "reaction_energy": 1.9,
   "error": 0.7,
   "type": "loss of ammonia"
  },
  {
   "product": "CC(N)=O.CCCC#CO",
   "barrier": 44.2,
   "reaction_energy": 8.8,
   "error": 0.7
  },
  {
   "product": "CC/C=C/[C@]1(O)N[C@]1(C)O",
   "barrier": 51.1,
   "reaction_energy": -1.6,
   "error": 0.7
  },
  {
   "product": "CCC=C=C(O)C(C)=N.O",
   "barrier": 51.4,
   "reaction_energy": 9.0,
   "error": 0.7,
   "type": "loss of water"
  },
  {
   "product": "C#C[C@H](O)[C@](C)(N)O.C=C",
   "barrier": 60.0,
   "reaction_energy": 29.7,
   "error": 0.7,
   "type": "loss of ethylene"
  },
  {
   "product": "CCC#C/C(O)=C(\\C)N.O",
   "barrier": 60.3,
   "reaction_energy": 8.6,
   "error": 0.7,
   "type": "loss of water"
  },
  {
   "product": "CCC#C/C(O)=C(/C)O.N",
   "barrier": 60.4,
   "reaction_energy": 14.1,
   "error": 0.8,
   "type": "loss of ammonia"
  },
  {
   "product": "CC[C@H]1C=C(O)[C@@](C)(N)O1",
   "barrier": 77.4,
   "reaction_energy": -27.5,
   "error": 0.7
  }
 ]
}
{
 "reactant": "COC#CSC(O)=C=C(C)N",
 "reactions_kcal_mol": [
  {
   "product": "CC(N)=C=C=O.COC=C=S",
   "barrier": 29.1,
   "reaction_energy": -11.7,
   "error": 0.8
  },
  {
   "product": "COC#CSC#CC(C)=N.O",
   "barrier": 47.3,
   "reaction_energy": 12.8,
   "error": 0.8,
   "type": "loss of water"
  }
 ]
}
{
 "reactant": "C=CC(O)C#CSCC",
 "reactions_kcal_mol": [
  {
   "product": "C=C.C=CC(O)C=C=S",
   "barrier": 41.7,
   "reaction_energy": 13.5,
   "error": 0.6,
   "type": "loss of ethylene"
  },
  {
   "product": "C=C/C(O)=C\\[C]SCC",
   "barrier": 56.0,
   "reaction_energy": 11.0,
   "error": 0.6,
   "type": "[1,2] hydrogen shift"
  },
  {
   "product": "C#C.CCSC=C=CO",
   "barrier": 68.0,
   "reaction_energy": 35.8,
   "error": 0.6,
   "type": "loss of acetylene"
  },
  {
   "product": "C#CSCC.C=CC=O",
   "barrier": 72.4,
   "reaction_energy": 12.5,
   "error": 0.6
  },
  {
   "product": "C=CC1O/C1=C/SCC",
   "barrier": 77.6,
   "reaction_energy": 2.8,
   "error": 0.6
  }
 ]
}
{
 "reactant": "O=C=NC(=O)O.OCS/N=C\\F",
 "reactions_kcal_mol": [
  {
   "product": "N#COC(F)N(SCO)C(=O)O",
   "barrier": 48.9,
   "reaction_energy": 8.6,
   "error": 0.8
  }
 ]
}
{
 "reactant": "C1SO[C@H]2O[C@@H]12",
 "reactions_kcal_mol": [
  {
   "product": "C=S.O=CC=O",
   "barrier": 39.9,
   "reaction_energy": 5.3,
   "error": 0.4
  },
  {
   "product": "O=C1COSC1",
   "barrier": 44.3,
   "reaction_energy": -19.9,
   "error": 0.4
  },
  {
   "product": "O=CO/C=C\\S",
   "barrier": 47.6,
   "reaction_energy": -29.6,
   "error": 2.0
  },
  {
   "product": "O=COC1CS1",
   "barrier": 50.3,
   "reaction_energy": -28.3,
   "error": 2.1
  },
  {
   "product": "O=C1CCSO1",
   "barrier": 66.0,
   "reaction_energy": -37.6,
   "error": 2.0
  },
  {
   "product": "O=CC1CS1=O",
   "barrier": 78.0,
   "reaction_energy": -7.0,
   "error": 0.5
  }
 ]
}
{
 "reactant": "C/N=N\\C=C=CCC(C)C",
 "reactions_kcal_mol": [
  {
   "product": "CC(C)C/C=C1/C=NN1C",
   "barrier": 40.7,
   "reaction_energy": -13.3,
   "error": 0.7,
   "type": "ring closure (ring of 4)"
  },
  {
   "product": "C=[NH+][N-]C=C=CCC(C)C",
   "barrier": 64.6,
   "reaction_energy": 9.1,
   "error": 0.7,
   "type": "[1,2] hydrogen shift"
  }
 ]
}
{
 "reactant": "CCC(C)(CF)N=N",
 "reactions_kcal_mol": [
  {
   "product": "C/C(CF)=N/N.C=C",
   "barrier": 61.1,
   "reaction_energy": 21.9,
   "error": 0.6,
   "type": "loss of ethylene"
  },
  {
   "product": "C.C=C(C)CF.N#N",
   "barrier": 68.2,
   "reaction_energy": -32.4,
   "error": 0.6
  },
  {
   "product": "CCC(C)=[N+]=[N-].CF",
   "barrier": 71.6,
   "reaction_energy": 20.8,
   "error": 0.6,
   "type": "loss of fluoromethane"
  },
  {
   "product": "C.CCC(CF)=[N+]=[N-]",
   "barrier": 71.9,
   "reaction_energy": 14.8,
   "error": 0.6,
   "type": "loss of methane"
  },
  {
   "product": "CCC(C)CF.N#N",
   "barrier": 73.3,
   "reaction_energy": -52.4,
   "error": 0.6,
   "type": "loss of nitrogen"
  },
  {
   "product": "C=C(C)CC.F.N#N",
   "barrier": 78.0,
   "reaction_energy": -41.7,
   "error": 2.1
  }
 ]
}
{
 "reactant": "C=C1CON2COCOC12C",
 "reactions_kcal_mol": [
  {
   "product": "C=C1CON=C1C.C=O.C=O",
   "barrier": 41.4,
   "reaction_energy": 28.8,
   "error": 0.8
  },
  {
   "product": "C=NOCC(=C)C(C)=O.C=O",
   "barrier": 48.4,
   "reaction_energy": 19.0,
   "error": 0.8,
   "type": "loss of formaldehyde"
  },
  {
   "product": "C=C1CONCOCOC1=C",
   "barrier": 74.5,
   "reaction_energy": 21.2,
   "error": 0.8
  },
  {
   "product": "C=C(CO)C1(C)N=COCO1",
   "barrier": 101.5,
   "reaction_energy": -36.0,
   "error": 0.8
  }
 ]
}
{
 "reactant": "C=C1C=CC1S.CC1NC[SiH2]1",
 "reactions_kcal_mol": [
  {
   "product": "CC1=C[C@H]([Si@H]2CN[C@H]2C)[C@H]1S",
   "barrier": 39.9,
   "reaction_energy": -37.1,
   "error": 0.8,
   "type": "addition"
  },
  {
   "product": "C[C@H]1NC[Si@H]1CC1=CC[C@@H]1S",
   "barrier": 40.3,
   "reaction_energy": -36.9,
   "error": 0.8,
   "type": "addition"
  },
  {
   "product": "C[C@H]1NC[Si@@H]1CC1=CC[C@@H]1S",
   "barrier": 43.5,
   "reaction_energy": -35.6,
   "error": 0.8,
   "type": "addition"
  },
  {
   "product": "C[C@H]1[SiH2]CN1C[C@H]1C=C[C@H]1S",
   "barrier": 80.2,
   "reaction_energy": -22.1,
   "error": 0.8,
   "type": "addition"
  }
 ]
}